Calculated reaction energies (gas phase, no zero-point energy; reactants and products apart; ±0.6 kcal/mol)

product, reaction energy (kcal/mol)

# CBCOCC
B1CCOC1.C	+7.3
CBCCOC	+0.8
B=COCC.C	+52.2
CCB(C)OC	-49.1
C=C.CBCO	+19.5
CCOB(C)C	-54.5
# C#CC(S)SN.F/C(Cl)=C1\CN1
NS[C@H](S)/C=C/[C@](F)(Cl)C1=NC1	-46.2
NSC(S)=C=C[C@](F)(Cl)[C@@H]1CN1	-44.7
# CC[SiH2]SC(C)C#CF
CC=C=CF.CC[SiH]=S	-1.1
CC=C=C(F)S[SiH2]CC	-16.7
C=CC#CF.CC[SiH2]S	+18.8
# C#C[C@](O)(CC)[C@H]1OP1
C#CC(O)(/C=[PH+]\[O-])CC	-5.9
C#CC(O)(CC)C(=O)P	-6.9
C=C.C=C=C(O)C1OP1	+25.8
C=C1O[C@@]1(CC)[C@H]1OP1	+2.1
C#C/C(CC)=C1\OP1.O	+16.4
C#CC(=O)CC.C1OP1	+15.3
# C=C(O)CC=N
NC1CC(=O)C1	-0.9
C=C=O.C=CN	+20.1
CC(=O)CC=N	-9.5
C=C(O)/C=C/N	-1.3
C=C(C)O.[C-]#[NH+]	+24.1
C#CO.C=CN	+53.7
# C[C@]1(Cl)C(=O)[C@@H]1F
C/C(=C\F)C(=O)Cl	-42.2
C/C(Cl)=C\C(=O)F	-50.9
# C[C@H]1C=C[C@H]1OC(=O)F
C/C=C\C=C\OC(=O)F	-8.6
CC(C=O)/C=C\C(=O)F	-14.0
# [N-]=[N+]=NC(=O)[C@H]1CCC[C@H]1S
S[C@@H]1CCC[C@@H]1c1nnno1	+12.8
N#N.O=C=N[C@H]1CCC[C@H]1S	-54.6
N#N.O=C1N=[SH]C2CCCC12	-25.8
N=NN1C(=O)[C@H]2[C@@H]1CC[C@H]2S	+12.8